Computed reactions, easiest found (electronic energies, gas phase; reactants and products apart; closed-shell steps only; from a machine-learned potential)

From CCC/C(Br)=C\[SiH3]

| product | barrier (kcal/mol) | reaction energy (kcal/mol) | kind |
|---|---|---|---|
| C=C.C=C(Br)C[SiH3] | 58.2 ± 0.5 | +28.1 ± 0.5 | loss of ethylene |

From C=NN(C)C[C@@H](O)[C@@H](C)F

| product | barrier (kcal/mol) | reaction energy (kcal/mol) | kind |
|---|---|---|---|
| C=CC(O)CN(C)N=C.F | 59.8 ± 0.7 | +18.4 ± 0.7 | loss of hydrogen fluoride |
| [CH]NN(C)C[C@@H](O)[C@@H](C)F | 83.3 ± 0.7 | +41.7 ± 0.7 | [1,2] hydrogen shift |

From B/C(=C\N)C(=O)Cl

| product | barrier (kcal/mol) | reaction energy (kcal/mol) | kind |
|---|---|---|---|
| [NH2+]=CC([BH2-]Cl)=C=O | 9.4 ± 0.5 | -8.2 ± 0.5 | [1,3] shift of a group |
| [NH2+]=CC1=C(Cl)O[BH2-]1 | 12.3 ± 0.5 | +9.9 ± 0.5 | ring closure (ring of 4) |
| BC(C=N)C(=O)Cl | 60.1 ± 0.5 | +17.9 ± 0.5 |  |

From NC(=O)C1=CC(=O)C=CC1=O.O

| product | barrier (kcal/mol) | reaction energy (kcal/mol) | kind |
|---|---|---|---|
| N/C(O)=C1\C(=O)C=CC(=O)C1O | 19.1 ± 0.9 | -5.3 ± 0.8 | addition |
| NC(=O)C1=CC(=O)C(O)CC1=O | 52.7 ± 0.9 | -10.2 ± 0.8 | addition |
| NC(=O)C1=CC(=O)C(O)C=C1O | 74.0 ± 0.9 | +0.2 ± 0.8 | addition |
| NC(=O)/C(C=O)=C/C(=O)/C=C\O | 101.8 ± 2.2 | +5.8 ± 0.8 |  |

From CC1=C(CF)NC1

| product | barrier (kcal/mol) | reaction energy (kcal/mol) | kind |
|---|---|---|---|
| C=C(C)C(=N)CF | 33.4 ± 0.5 | -18.0 ± 0.5 | ring opening |
| C=C1NCC1(C)F | 62.0 ± 0.5 | -9.0 ± 0.5 | [1,3] shift of a group |
| C=C1CNC1=C.F | 63.9 ± 0.5 | +8.4 ± 0.5 | loss of hydrogen fluoride |
| C=C1NC=C1C.F | 68.5 ± 0.6 | +11.3 ± 0.5 | loss of hydrogen fluoride |

From CC1[B-]2(C)C(=[NH2+])C12C

| product | barrier (kcal/mol) | reaction energy (kcal/mol) | kind |
|---|---|---|---|
| CBC(C)C(C)=C=N | 72.4 ± 0.6 | +18.8 ± 0.6 |  |

From C1=CCC=C1.O=CC1=CC(=O)C=CC1=O

| product | barrier (kcal/mol) | reaction energy (kcal/mol) | kind |
|---|---|---|---|
| O=CC1=CC(=O)[C@@H]2[C@H](C1=O)[C@H]1C=C[C@@H]2C1 | 11.8 ± 0.6 | -24.4 ± 0.6 | [4+2] cycloaddition |
| O=CC1=CC(=O)C(C2C=CC=C2)CC1=O | 30.4 ± 0.6 | -19.3 ± 0.6 | addition |

From CCC1=NC(F)C1

| product | barrier (kcal/mol) | reaction energy (kcal/mol) | kind |
|---|---|---|---|
| C=C(CC)/N=C/F | 31.1 ± 0.5 | -5.0 ± 0.5 | ring opening |
| CCC1(F)CC=N1 | 58.4 ± 0.5 | +1.6 ± 0.5 | [1,3] shift of a group |
| C/C=C1/CC=N1.F | 65.1 ± 0.5 | +19.3 ± 0.5 | loss of hydrogen fluoride |
| C/C=C1\CC=N1.F | 65.8 ± 0.5 | +19.5 ± 0.5 | loss of hydrogen fluoride |
| C=CF.CCC#N | 74.5 ± 0.5 | +3.0 ± 0.5 | retro-[2+2] cycloaddition |